Calculated reactions and barriers (electronic energies, gas phase; products apart)

reactant: C=NN1[S:1][C:2]1(O)OC
product: C=N/[N+]([S-:1])=[C:2](/O)OC
bonds: broken S1–C2
barrier: 0.30 ± 0.03 eV
reaction energy: -0.72 ± 0.03 eV

reactant: C=N[N:1]1[S:2][C:3]1(O)OC
product: C=[N+]=[N-:1].CO[C:3](O)=[S:2]
bonds: broken N1–S2, N1–C3
barrier: 0.65 ± 0.02 eV
reaction energy: -0.60 ± 0.02 eV

reactant: C=NN1[S:1][C:2]1(O)[O:3][CH3:4]
product: C=NN([S:1][CH3:4])[C:2](O)=[O:3]
bonds: broken S1–C2, O3–C4; formed S1–C4
barrier: 2.15 ± 0.09 eV
reaction energy: -1.77 ± 0.02 eV